Calculated relative energies of isomers, kcal/mol (gas phase, no zero-point energy; best shapes found; from a machine-learned potential)

| isomer | energy |
|---|---|
| CSCC(=O)N=C=S | 0.0 |
| SC1=NC2(CS2)OC1 | 21.2 ± 0.6 |
| COC1(N=C=S)CS1 | 25.3 ± 0.6 |
| COC(C=S)N=C=S | 29.6 ± 0.6 |
| CO/C(C=S)=N/C=S | 34.4 ± 0.6 |
| CO/C(C[S-])=N/C#[S+] | 65.2 ± 2.1 |

| isomer | energy |
|---|---|
| O=C1[C@@H](F)C=N[C@H]1S | 0.0 |
| FC(S)c1ccno1 | 13.1 ± 0.6 |
| FC1C=NO/C1=C\S | 30.9 ± 0.6 |
| FC1C=[NH+]O/C1=C\[S-] | 68.1 ± 0.6 |

| isomer | energy |
|---|---|
| C=C/C(Cl)=P/O | 0.0 |
| C/C=C(/Cl)P=O | 0.4 ± 0.4 |
| OP1CC=C1Cl | 0.9 ± 0.4 |
| O=PC/C=C/Cl | 3.7 ± 0.4 |
| ClC12CCP1O2 | 13.8 ± 0.4 |
| OP1C/C1=C/Cl | 15.7 ± 0.4 |

| isomer | energy |
|---|---|
| C=C1CCC1(C)F | 0.0 |
| CC1=C(CF)CC1 | 4.9 ± 0.5 |
| C#CCCC(C)F | 8.9 ± 0.5 |
| C[C@]12CC[C@@]1(F)C2 | 11.0 ± 0.5 |

| isomer | energy |
|---|---|
| CC[C@]1(C)CS[C@H](Cl)CO1 | 0.0 |
| CC[C@H](C)CS[C@H](Cl)C=O | 7.6 ± 0.7 |
| C=C(Cl)SCC(C)(O)CC | 11.2 ± 0.7 |
| C/C=C(\C)CSC(Cl)CO | 12.1 ± 0.7 |
| CC/C(C)=C/SC(Cl)CO | 12.1 ± 0.7 |
| CCC(C)(CCl)OCC=S | 21.4 ± 0.7 |

| isomer | energy |
|---|---|
| CO[C@H]1CC[C@H](C)CC(=N)C1 | 0.0 |
| C/C=C/CC(CC(C)=N)OC | 16.0 ± 0.8 |
| C=C(N)CC(C/C=C/C)OC | 17.8 ± 0.8 |